Calculated reactions, lowest barriers found (gas phase, electronic energies; products apart)

product, barrier, reaction energy (kcal/mol)

From C=CC(S)(Cl)CO
C=CC(=S)CO.Cl	40.0 ± 0.5	8.8 ± 0.5  (loss of hydrogen chloride)
C/C=C(/S)Cl.C=O	48.1 ± 0.5	18.8 ± 0.5  (loss of formaldehyde)
C[C@H]1S[C@]1(Cl)CO	51.4 ± 0.5	-7.5 ± 0.5
C[C@H]1OC[C@@]1(S)Cl	72.0 ± 0.5	7.4 ± 0.5
C[C@H]1OC[C@]1(S)Cl	72.6 ± 0.5	6.7 ± 0.5
C=CC(=S)Cl.CO	103.7 ± 0.5	18.6 ± 0.5  (loss of methanol)
From C=CCC#CC(=C)C
CC1=C=C2CC2CC1	50.9 ± 0.4	28.0 ± 0.3
C=CC=C=C=C(C)C	68.3 ± 0.3	2.6 ± 0.3  ([1,5] hydrogen shift)
C#C.C=C=CC(=C)C	72.4 ± 0.3	38.2 ± 0.3  (loss of acetylene)
C=C1CC1=C=C(C)C	88.4 ± 2.0	24.5 ± 0.3